Calculated start, saddle point and product (gas phase, no zero-point energy; from a machine-learned potential, ±0.3 kcal/mol)

C=CCOC(O)C=C → C=CC.C=CC(=O)O (loss of propene)

Start (Å)
C -0.1 -0.4 -2.9
C -0.6 0.6 -2.1
C -0.7 0.4 -0.6
O -0.2 -0.9 -0.2
C 0.0 -1.0 1.2
C 1.3 -0.4 1.6
C 1.4 0.6 2.5
O -2.0 0.6 -0.1
H 0.3 -1.3 -2.5
H -0.1 -0.2 -4.0
H -1.0 1.5 -2.4
H -0.0 1.1 -0.1
H -0.8 -0.6 1.7
H 0.1 -2.1 1.3
H 2.2 -0.7 1.0
H 2.3 1.0 2.8
H 0.5 0.9 3.0
H -2.6 0.1 -0.6

Saddle point (Å), 43.6 kcal/mol above the start
C 0.4 0.1 -2.6
C -0.3 0.8 -1.7
C -0.8 0.2 -0.4
O -0.7 -1.0 -0.3
C -0.1 -1.5 1.4
C 1.1 -0.8 1.5
C 0.9 0.6 1.5
O -1.9 0.9 0.1
H 0.7 -0.9 -2.4
H 0.8 0.6 -3.5
H -0.6 1.8 -1.9
H 0.2 0.7 0.3
H -0.9 -1.2 1.9
H 0.0 -2.6 1.2
H 2.0 -1.1 1.1
H 1.7 1.3 1.4
H 0.0 1.0 2.1
H -2.6 0.2 0.2

Product (Å), -18.1 kcal/mol from the start
C 0.4 -0.1 -2.8
C -0.5 0.4 -1.9
C -1.4 -0.5 -1.1
O -1.4 -1.6 -1.2
C 0.2 -1.2 2.0
C 1.1 -0.4 1.4
C 1.0 1.1 1.5
O -2.1 0.3 -0.2
H 0.4 -1.2 -2.9
H 1.0 0.5 -3.4
H -0.5 1.5 -1.7
H 0.9 1.6 0.5
H -0.6 -0.9 2.5
H 0.3 -2.3 1.8
H 1.9 -0.8 0.8
H 1.9 1.5 2.0
H 0.1 1.4 2.1
H -2.6 -0.4 0.3

Changing bonds at start, saddle and product (Å; atoms numbered as listed): C3-H12 1.09, 1.32, 3.46; O4-C5 1.43, 1.84, 3.58; C7-H12 3.00, 1.39, 1.09